[R]CC#N with 1,3-butadiene (addition): calculated barriers against R (gas phase, electronic energies; relative to separate molecules; lowest routes found; from a machine-learned potential, ±0.6 kcal/mol)

R = silyl: C=CC=C.N#CC[SiH3] → C=C=CCC(=N)C[SiH3]

barrier, kcal/mol
C=CC=C.CSCC#N → C=C=CCC(=N)CSC: 45
C=CC=C.N#CCC(F)(F)F → C=C=CCC(=N)CC(F)(F)F: 46
C=CC=C.N#CCC=O → C=C=CCC(=N)CC=O: 46
C#CCC#N.C=CC=C → C#CCC(=N)CC=C=C: 46
C=CC=C.N#CC[SiH3] → C=C=CCC(=N)C[SiH3]: 48
C=CC=C.CCC#N → C=C=CCC(=N)CC: 48
C=CC=C.CC#N → C=C=CCC(C)=N: 49